Loss of carbon monoxide, calculated (electronic energies, gas phase; products apart; closed-shell steps only; machine-learned potential)

(barrier, reaction energy; eV)
CCC(C)(C)C=O>>CCC(C)C.[C-]#[O+]  3.67 ± 0.01  0.07 ± 0.01
O=C(Cl)C1(F)C=CC1>>FC1(Cl)C=CC1.[C-]#[O+]  3.09 ± 0.02  0.29 ± 0.02
CSC(C)(C)C(C)[SiH2]C=O>>CSC(C)(C)C(C)[SiH3].[C-]#[O+]  2.13 ± 0.03  -0.09 ± 0.03
C=C=C(C)C(=O)SC=O>>C=C=C(C)C(O)=S.[C-]#[O+]  1.16 ± 0.03  0.20 ± 0.03
CCCCOC(=O)S>>CCCCOS.[C-]#[O+]  4.05 ± 0.02  1.60 ± 0.02